Isomers, calculated energies in kcal/mol (gas phase, electronic energies; best shapes found; ±0.8 kcal/mol)

| isomer | energy |
|---|---|
| C#CCCC(=O)O/N=C/CC | 0.0 |
| C=C=COC(=C)O/N=C/CC | 36.3 |
| CC/C=N/OC1CC=C=CO1 | 38.5 |